Substituent effects on [R]CC(CO)C(C)C (loss of formaldehyde), computed (gas phase, electronic energies; products apart; closed-shell steps only; lowest routes found)

R = methylsulfonyl: CC(C)C(CO)CS(C)(=O)=O → C=O.CC(C)CCS(C)(=O)=O

barrier, reaction energy (kcal/mol)
- difluoromethyl  86.4 ± 2.1  +17.1 ± 0.7
- cyano  94.0 ± 0.6  +18.1 ± 0.6
- H  90.7 ± 0.3  +18.2 ± 0.3
- dimethylamino  92.9 ± 0.7  +19.6 ± 0.7
- methylsulfonyl  97.8 ± 0.8  +20.4 ± 0.8